[1,3] shift of a group, calculated reaction energy and barrier (gas phase, electronic energies; closed-shell steps only)

(reaction energy, barrier; kcal/mol)
CC(=O)NS → CC(=N)OS: 20.3 ± 0.4, 48.2 ± 0.5
C=C(CCCO)OC=O → O=CCC(=O)CCCO: -3.2 ± 0.4, 52.4 ± 0.4
N#CC#CCN=O → C=C=C(C#N)N=O: -1.6 ± 0.5, 24.6 ± 2.1
FC1S/C1=C1/NS1 → N=C1S[C@]12S[C@@H]2F: -25.2 ± 0.5, 19.3 ± 2.1
CO[C@]1(C)C(=S)[C@@H]1C → C/C=C1/SC1(C)OC: -15.4 ± 0.6, 23.6 ± 0.6
C=C(Cl)/C=C/OC → C=C(Cl)C(C)C=O: -14.4 ± 0.5, 73.0 ± 2.1
CCC(=O)SCCl → CCC(=S)OCCl: 12.1 ± 0.5, 62.8 ± 0.5
ON1C/C1=C/S → O/N=C1/CC1S: -11.8 ± 0.4, 24.7 ± 2.0
O=C(C(Cl)Cl)[C@H]1C[C@@H]1S → SC1CC=C(C(Cl)Cl)O1: -5.1 ± 0.6, 47.8 ± 2.1
NCSCCCO → OCCC[NH2+]C[S-]: 24.3 ± 0.5, 70.7 ± 0.5